Calculated reactions (gas phase, no zero-point energy; products apart, ions in contact; closed-shell steps only; machine-learned potential)

reactant: C[C:1]1(COC=N)[CH2:2][O:3]1
product: C[CH:1](COC=N)[CH:2]=[O:3]
bonds: broken C1–O3, C2–H4; formed C1–H4
reaction energy: -79 ± 2 kJ/mol
barrier: 256 ± 9 kJ/mol

reactant: C[C:1]1(COC=[NH:2])C[O:3]1
product: C[C:1]1(C[OH:3])COC=[N:2]1
bonds: broken C1–O3, N2–H4; formed C1–N2, O3–H4
reaction energy: -112 ± 2 kJ/mol
barrier: 257 ± 2 kJ/mol

reactant: C[C:1]1([CH2:2]OC=N)C[O:3]1
product: C/[C:1](C[OH:3])=[CH:2]\OC=N
bonds: broken C1–O3, C2–H4; formed O3–H4
reaction energy: -31 ± 2 kJ/mol
barrier: 270 ± 2 kJ/mol

reactant: CC1(C[O:1][CH:2]=[NH:3])CO1
product: CC1(C[OH:1])CO1.[CH:2]#[N:3]
bonds: broken O1–C2, N3–H4; formed O1–H4
reaction energy: 48 ± 2 kJ/mol
barrier: 271 ± 2 kJ/mol

reactant: N=COC[C:2]1([CH3:1])C[O:3]1
product: N=COC[C:2](C[OH:3])=[CH2:1]
bonds: broken C1–H4, C2–O3; formed O3–H4
reaction energy: -28 ± 2 kJ/mol
barrier: 275 ± 2 kJ/mol

reactant: CC1(COC=[NH:1])[CH2:2][O:3]1
product: CC1([OH:3])COC=[N:1][CH2:2]1
bonds: broken N1–H4, C2–O3; formed N1–C2, O3–H4
reaction energy: -108 ± 2 kJ/mol
barrier: 302 ± 3 kJ/mol

reactant: C[C@@H]1C(N(C)N)=C[C@@H:1]([OH:2])[N:3]1C
product: CC(/C(=C\[CH:1]=[O:2])N(C)N)[NH:3]C
bonds: broken C1–N3, O2–H4; formed N3–H4
reaction energy: 36 ± 3 kJ/mol
barrier: 179 ± 3 kJ/mol

reactant: C[C@H]1C(N(C)N)=[CH:1][C@H]([OH:2])N1C
product: C[C@H]1/C(=[N+](/C)N)[CH2:1][C@H]([O-:2])N1C
bonds: broken O2–H3; formed C1–H3
reaction energy: 225 ± 3 kJ/mol
barrier: 279 ± 3 kJ/mol

reactant: CN(N)C1=C[C@@H](O)[N:2](C)[C@@H:1]1C
product: CN(N)C1=[C:1](C)[NH+:2](C)C(O)[CH-]1
bonds: broken C1–H3; formed N2–H3
reaction energy: 198 ± 3 kJ/mol
barrier: 317 ± 3 kJ/mol

reactant: C[C@@H]1C(N(C)N)=C[C@@H:1]([OH:2])N1C
product: CC1C(N(C)N)=C[C:1](=[O:2])N1C.[H:3][H:4]
bonds: broken C1–H3, O2–H4; formed H3–H4
reaction energy: -3 ± 3 kJ/mol
barrier: 391 ± 9 kJ/mol

reactant: C[C:3](F)([N:2]=C=[CH2:1])[OH:4]
product: C([CH3:1])#[N:2].C[C:3](F)=[O:4]
bonds: broken N2–C3, O4–H5; formed C1–H5
reaction energy: -99 ± 2 kJ/mol
barrier: 97 ± 2 kJ/mol

reactant: C=C=N[C:1](C)([OH:2])[F:3]
product: C=C=N[C:1](C)=[O:2].[FH:3]
bonds: broken C1–F3, O2–H4; formed F3–H4
reaction energy: 28 ± 2 kJ/mol
barrier: 165 ± 2 kJ/mol

reactant: O[C:3](F)([N:2]=C=[CH2:1])[CH3:4]
product: C([CH3:1])#[N:2].O[C:3](F)=[CH2:4]
bonds: broken N2–C3, C4–H5; formed C1–H5
reaction energy: 6 ± 2 kJ/mol
barrier: 180 ± 2 kJ/mol

reactant: C=[C:1]=N[C:2](C)(O)[F:3]
product: C=[C:1](/N=[C:2](\C)O)[F:3]
bonds: broken C2–F3; formed C1–F3
reaction energy: -46 ± 2 kJ/mol
barrier: 182 ± 2 kJ/mol

reactant: C=C=[N:1][C:2](C)(F)[OH:3]
product: C=C=[NH:1].C[C:2](F)=[O:3]
bonds: broken N1–C2, O3–H4; formed N1–H4
reaction energy: 18 ± 2 kJ/mol
barrier: 198 ± 2 kJ/mol

reactant: C[C:2](O)(N=C=[CH2:1])[F:3]
product: C/[C:2](O)=N\C#[CH:1].[FH:3]
bonds: broken C1–H4, C2–F3; formed F3–H4
reaction energy: 80 ± 2 kJ/mol
barrier: 244 ± 2 kJ/mol

reactant: C=CC1CCC[N:1]([S:2][CH3:3])C1
product: C=CC1CCC[NH:1]C1.[S:2]=[CH2:3]
bonds: broken N1–S2, C3–H4; formed N1–H4
reaction energy: 88 ± 3 kJ/mol
barrier: 219 ± 3 kJ/mol

reactant: C=C(N)/C(C#[CH:1])=C(/F)[CH3:2]
product: C=C(N)C(=C=[CH2:1])C(F)=[CH2:2]
bonds: broken C2–H3; formed C1–H3
reaction energy: 8 ± 3 kJ/mol
barrier: 301 ± 3 kJ/mol

reactant: N[C:1]1=[C:2]=CCCC1/N=C\[OH:3]
product: N[C@:1]12[C@H](CCC=[CH:2]1)N=C[O:3]2
bonds: broken O3–H4; formed C1–O3, C2–H4
reaction energy: -211 ± 3 kJ/mol
barrier: 63 ± 3 kJ/mol

reactant: N[C:1]1=C=CCC[CH:2]1/N=C\[OH:3]
product: N[CH:1]=C=CCC/[CH:2]=N/C=[O:3]
bonds: broken C1–C2, O3–H4; formed C1–H4
reaction energy: -25 ± 3 kJ/mol
barrier: 134 ± 3 kJ/mol

reactant: NC1=C=CC[CH2:1][CH:2]1/N=C\[OH:3]
product: NC(=C=CC[CH3:1])/[CH:2]=N/C=[O:3]
bonds: broken C1–C2, O3–H4; formed C1–H4
reaction energy: -57 ± 3 kJ/mol
barrier: 197 ± 3 kJ/mol

reactant: CC(=N)[C:2](C(N(C)C)[SiH3:3])=[CH2:1]
product: CC(=N)[C@:2]1([CH3:1])[C@H](N(C)C)[SiH2:3]1
bonds: broken Si3–H4; formed C1–H4, C2–Si3
reaction energy: 33 ± 3 kJ/mol
barrier: 218 ± 3 kJ/mol

reactant: CC(=N)C(=[CH2:1])[CH:2]([SiH3])[N:3](C)[CH3:4]
product: CC(=N)/C([CH3:1])=[CH:2]\[SiH3].C[N:3]=[CH2:4]
bonds: broken C2–N3, C4–H5; formed C1–H5
reaction energy: 40 ± 3 kJ/mol
barrier: 227 ± 3 kJ/mol

reactant: C=C(C([SiH3])N(C)[CH3:3])[C:1](C)=[NH:2]
product: C=C1[C@@H]([SiH3])N(C)[CH2:3][C@@:1]1(C)[NH2:2]
bonds: broken C3–H4; formed C1–C3, N2–H4
reaction energy: -56 ± 3 kJ/mol
barrier: 369 ± 3 kJ/mol

reactant: C=NC(C)(O)N[N:1](CN)[NH:2]N
product: C=NC(C)(O)N[N-:1]CN.[NH2+]=[NH:2]
bonds: broken N1–N2
reaction energy: 168 ± 9 kJ/mol
barrier: 188 ± 9 kJ/mol

reactant: CC(O)(NN(CN)N[NH2:3])[N:2]=[CH2:1]
product: CC1(O)NN(CN)N[NH:3][CH2:1][NH:2]1
bonds: broken N3–H4; formed C1–N3, N2–H4
reaction energy: -43 ± 3 kJ/mol
barrier: 202 ± 3 kJ/mol

reactant: C=[N:1][C:2](C)(NN(CN)NN)[OH:3]
product: C=[NH:1].C[C:2](NN(CN)NN)=[O:3]
bonds: broken N1–C2, O3–H4; formed N1–H4
reaction energy: 9 ± 3 kJ/mol
barrier: 204 ± 3 kJ/mol

reactant: C=[N:1][C:2](C)(O)[NH:3]N(CN)NN
product: C/[C:2](O)=[N:3]/N(CN)NN.C=[NH:1]
bonds: broken N1–C2, N3–H4; formed N1–H4
reaction energy: 18 ± 3 kJ/mol
barrier: 251 ± 3 kJ/mol